Lowest calculated barriers found (gas phase, no zero-point energy; products apart)

reaction, barrier, reaction energy (kcal/mol)
O=C(F)/N=C\CF>>O/C(F)=N\C=C\F,37 ± 1,+12 ± 1
O=C(F)/N=C\CF>>F.O=C=N/C=C/F,49 ± 1,+8 ± 1
O=C(F)/N=C\CF>>F.O=C=N/C=C\F,53 ± 1,+8 ± 1
O=C(F)/N=C\CF>>FC1(F)N=CCO1,86 ± 1,-6 ± 1
CCC=C=C1C[C@]1(N)[C@H](C)N>>C=C1/C(=C\CC)[C@@]1(N)[C@H](C)N,35 ± 2,-2 ± 1